Ring opening, calculated (gas phase, electronic energies; closed-shell steps only)

barrier, reaction energy in kcal/mol
COC1CC(C(=O)F)=C1Cl | C=C(C(=O)F)/C(Cl)=C/OC | 26.7 ± 0.7 | -8.2 ± 0.7
C=C1NC(=S)C1=S | C=C([NH-])C(=S)C#[S+] | 48.2 ± 2.1 | 33.9 ± 2.2
CC1SNN=C1F | C/C=C(F)\N=[NH+]/[S-] | 37.6 ± 0.5 | 21.2 ± 0.5
CC1=C(S)OCN1 | C=[NH+]/C(C)=C(\[O-])S | 22.2 ± 0.5 | 1.7 ± 0.5
CCCC(=O)C1(C)CN1 | C=[NH+]/C(C)=C(\[O-])CCC | 45.1 ± 0.7 | 5.8 ± 0.6
CN1C(O)=CC1Cl | C/N=C(O)/C=C/Cl | 23.6 ± 0.5 | -21.8 ± 0.5
CC1=C(Br)C(=C=O)ON=C1 | C/C(=C/N=O)C(Br)=C=C=O | 39.4 ± 2.1 | 28.8 ± 2.1
O=C=C1NC2=C(OC2)S1 | C=c1[nH]c(=C=O)sc1=O | 19.8 ± 0.6 | -59.4 ± 0.6
C=C=C=CC1CN=C1C | C=C=C=C/C=C(\C)N=C | 29.4 ± 0.6 | -5.3 ± 0.6
CC1=C(C)[C@@H]2C[C@@H]2N1 | CC1=CCC=[NH+][C-]1C | 14.5 ± 0.6 | 11.4 ± 0.6
C[C@@H]1N[C@H]1O | C[CH-]/[NH+]=C\O | 55.8 ± 0.4 | 27.5 ± 0.3
C=C(C)[C@@H]1[C@@H](N)P1C | C=C(C)/C=P(/C)=C\N | 43.8 ± 2.1 | 33.0 ± 0.6
CC1(F)NC=C(N=O)O1 | C/C(F)=[NH+]\C=C(/[O-])N=O | 35.1 ± 0.6 | 28.4 ± 2.1
C=C/C=C(\N)C1=CC(C)C1 | C=C/C=C(\N)C(=C)/C=C/C | 35.3 ± 0.7 | -5.8 ± 0.7